Calculated barriers (gas phase, electronic energies; ±0.7 kcal/mol)

Reactant: O=C1[C@@H]2C[SiH2]O[C@@]1(OCl)N2
Product: O=C1NC(C#[O+])C[SiH2]O1.[Cl-]
Barrier: 16 kcal/mol

Reactant: O=C1[C@@H]2C[SiH2]O[C@@]1(OCl)N2
Product: O=C1C(OCl)=NC1C[SiH2]O
Barrier: 51 kcal/mol